Easiest reactions found, calculated (gas phase, no zero-point energy; products apart; closed-shell steps only; from a machine-learned potential, ±0.6 kcal/mol)

**C/C(=C/CON)CCl**

| product | barrier (kcal/mol) | reaction energy (kcal/mol) | kind |
|---|---|---|---|
| C=CC(C)CCl.N=O | 49 | 24 |  |
| C/C(=C/C=O)CCl.N | 66 | -36 | loss of ammonia |